NC/C=C/C=O with 6 partners: lowest computed barriers found (gas phase, no zero-point energy; relative to separate molecules; machine-learned potential, ±3 kJ/mol)

barrier and reaction energy in kJ/mol
formonitrile oxide → NC/C=C/C1OC=NO1   73   -134
isoprene → CC1=CC[C@@H](C=O)[C@H](CN)C1   79   -169
methyl vinyl ether → CO[C@@H]1C[C@@H](CN)C=CO1   98   -128
N,N-dimethylvinylamine → CC(NC/C=C/C=O)N(C)C   228   -66
ammonia → NC/C=C/C(N)O   144   -25
silane → NCC/C=C\O[SiH3]   114   -166